Isomers by computed energy, kcal/mol (gas phase, electronic energies; best shapes found; ±0.5 kcal/mol)

| isomer | energy |
|---|---|
| CSSCCC#N | 0.0 |
| CSSC(C)C#N | 0.4 |
| CSSCC=C=N | 26.9 |
| CSSCC1C=N1 | 44.8 |

| isomer | energy |
|---|---|
| CO[C@H]1C=CN[C@H]2NO[C@@H]21 | 0.0 |
| C#C/C(=C\C(N)NO)OC | 5.8 |
| C#C[C@H](OC)[C@H]1ON[C@@H]1N | 18.4 |